Calculated reaction energies (gas phase, electronic energies; reactants and products apart; closed-shell steps only)

# [N-]=[N+]=NC(=O)Cc1ccc([N+](=O)[O-])cc1

| product | reaction energy (kJ/mol) |
|---|---|
| N#N.O=C=NCc1ccc([N+](=O)[O-])cc1 | -217 ± 4 |
| [N-]=[N+]=NC(=O)Cc1ccc(ON=O)cc1 | 7 ± 4 |

# COC[C@@H]1C[C@H]1C

| product | reaction energy (kJ/mol) |
|---|---|
| C=C(C)CCOC | -28 ± 1 |

# C#CCC(=O)N=[N+]=[N-].CP(C)C

| product | reaction energy (kJ/mol) |
|---|---|
| C#CCC(=O)/N=N/N=P(C)(C)C | -44 ± 4 |